Loss of hydrogen chloride, calculated (gas phase, electronic energies; closed-shell steps only; ±0.03 eV)

(barrier; eV)
CC(=O)[C@@H](C=N)[C@](C)(O)Cl>>CC(=O)C(=CN)C(C)=O.Cl  1.04
CC1=CC(Cl)CO1>>Cc1ccco1.Cl  1.37
NNC(Cl)C(O)=S>>Cl.N/N=C\C(O)=S  1.39
CC(=O)[C@@H](C=N)[C@](C)(O)Cl>>CC(=O)C(C=N)C(C)=O.Cl  1.58
CC#CC1(Cl)CCOO1>>C=C=C=C1CCOO1.Cl  1.77
C[C@@]1(Cl)O[Si@H](Cl)P[C@H]1C=N>>C=C1O[Si@H](Cl)P[C@H]1C=N.Cl  1.82
O=C(F)C1=NCCCCN1Cl>>Cl.O=C(F)C1=NCCCC=N1  2.06
CC/N=C(/C)CCl>>C=C(C)/N=C/C.Cl  2.34
CCSNCC(C)Cl>>C/C=C/NSCC.Cl  2.43
N/C(CC1(Cl)CS1)=N\C=O>>Cl.N/C(CC1=CS1)=N\C=O  2.45
COCC#CCCCl>>C=CC#CCOC.Cl  2.69
C[SiH2][C@@]1(Cl)CCC=C[C@@H]1O>>C/[SiH]=C1/CCC=CC1O.Cl  2.71
SN1CC1CCl>>C=C1CN1S.Cl  3.19
C=CC(O)(F)C(=C)Cl>>C#CC(O)(F)C=C.Cl  3.53